Partners for C=C=CCC=C: lowest computed barriers found (electronic energies, gas phase; relative to the pair in contact; products in contact; closed-shell steps only; machine-learned potential)

| partner | products | barrier (kJ/mol) | reaction energy (kJ/mol) |
|---|---|---|---|
| acetylium | C=C(C(C)=O)[C@@H]1C[C@H]1[CH2+] | 7 ± 2 | -105 ± 2 |
| methanethiolate | C=CC/C=C(/[CH2-])SC | 43 ± 2 | -3 ± 2 |
| hydroxide | C=[C-]/C=C/C=C.O | 28 ± 1 | -56 ± 1 |
| bromide | C#C[CH2-].C=CCBr | 282 ± 2 | 251 ± 3 |
| chloride | C=CC/C=C(\[CH2-])Cl | 119 ± 2 | 103 ± 2 |
| borohydride | B.C=CC/C=C/[CH2-] | 98 ± 2 | 77 ± 2 |